Lowest calculated barriers found (gas phase, no zero-point energy)

reaction, barrier, reaction energy (kJ/mol)
NC1=C=NBC(F)(F)O1 >> NC(=O)C#[N+][BH-]=C(F)F  15 ± 9  -107 ± 9
NC1=C=NBC(F)(F)O1 >> N=C1C=NBC(F)(F)O1  95 ± 9  -188 ± 9
C=CC/N=C(/Cl)C#COC=C >> C=C/C=N/C(Cl)=C=COC=C  144 ± 3  -45 ± 3